[1,2] hydrogen shift: 12 computed examples (electronic energies, gas phase; closed-shell steps only; from a machine-learned potential)

reaction energy, barrier in kcal/mol
C=C(C)N(C#CN)CC → C=C(C)N([C]C=N)CC: +10.6 ± 0.7, 71.9 ± 0.7
CC[CH+]CCc1ccccc1 → CCC[CH+]Cc1ccccc1: +3.6 ± 0.4, 5.2 ± 0.4
CP(C)C[C@@H](C(=O)O)[C@H]1CO1 → CP(C)C[C@@H](C(=O)O)[C@H]1[CH-][OH+]1: +61.5 ± 0.8, 72.2 ± 0.8
CCC1(O)NCCN1O → CCC1(O)NCC[NH+]1[O-]: +10.3 ± 0.6, 44.2 ± 0.7
C=NCC(C)(C)O → C=[NH+][CH-]C(C)(C)O: +32.0 ± 0.5, 75.8 ± 0.5
ON1C=CCC1S → [O-][NH+]1C=CCC1S: +19.5 ± 0.5, 50.0 ± 0.5
CC[CH+]CC(C)C → CCC[CH+]C(C)C: +2.4 ± 0.3, 4.8 ± 0.3
CC[CH+]CC(C)C → C[CH+]CCC(C)C: +1.7 ± 0.3, 6.0 ± 0.3
CSC(=S)CO → [CH2-][SH+]C(=S)CO: +66.4 ± 0.4, 98.9 ± 0.5
CCC(=C=NS)C1(Cl)CCC1 → CCC(=C=[NH+][S-])C1(Cl)CCC1: +17.7 ± 0.8, 53.4 ± 0.8
CC(C)[C@@H]1O[Si@H]1C(C)C → CC(C)C1[OH+][Si-]1C(C)C: +34.2 ± 0.6, 58.1 ± 0.6
CC[CH+]CC1CCC1 → CCC[CH+]C1CCC1: -2.9 ± 0.3, 12.6 ± 0.3